Computed activation energies (gas phase, electronic energies; closed-shell steps only)

Reactant: CO[C@@H](C)[C@](Cl)(C=O)CP
Product: CO[C@@H](C)[C@@]1(Cl)CP[C@H]1O
Barrier: 55 ± 1 kcal/mol

Reactant: CO[C@@H](C)[C@](Cl)(C=O)CP
Product: CO/C(C)=C(\C=O)CP.Cl
Barrier: 65 ± 1 kcal/mol

Reactant: CO[C@@H](C)[C@](Cl)(C=O)CP
Product: CO[C@@H](C)[C@]1(Cl)COPC1
Barrier: 70 ± 1 kcal/mol

Reactant: CO[C@@H](C)[C@](Cl)(C=O)CP
Product: C=CC(Cl)(C=O)CP.CO
Barrier: 72 ± 1 kcal/mol

Reactant: CO[C@@H](C)[C@](Cl)(C=O)CP
Product: COC(C)C(Cl)=C=O.CP
Barrier: 87 ± 2 kcal/mol

Reactant: CO[C@@H](C)[C@](Cl)(C=O)CP
Product: C.C[C@@H]1OPC[C@@]1(Cl)C=O
Barrier: 96 ± 1 kcal/mol

---

Reactant: CC(C)C1=CONCC1N
Product: C=N.CC(C)/C(C=O)=C/N
Barrier: 28 ± 1 kcal/mol

---

Reactant: CN=C=C(C)SNN
Product: C/N=C\C(C)=S.N=N
Barrier: 36 ± 1 kcal/mol

Reactant: CN=C=C(C)SNN
Product: C/N=C/C(C)=S.N=N
Barrier: 37 ± 1 kcal/mol

Reactant: CN=C=C(C)SNN
Product: CN=C=C(C)[S-].N=[NH2+]
Barrier: 37 ± 2 kcal/mol

Reactant: CN=C=C(C)SNN
Product: C/N=C(\N)[C-](C)[S+]=N
Barrier: 52 ± 2 kcal/mol

---

Reactant: C=CC(O)(CN)NC
Product: C=CC(=O)CN.CN
Barrier: 37 ± 1 kcal/mol

Reactant: C=CC(O)(CN)NC
Product: C=C/C(CN)=N/C.O
Barrier: 50 ± 1 kcal/mol

Reactant: C=CC(O)(CN)NC
Product: C=C=C(CN)NC.O
Barrier: 55 ± 1 kcal/mol

Reactant: C=CC(O)(CN)NC
Product: CN1CCC1(O)CN
Barrier: 81 ± 2 kcal/mol

Reactant: C=CC(O)(CN)NC
Product: C/N=C(/O)CN.C=C
Barrier: 86 ± 1 kcal/mol

Reactant: C=CC(O)(CN)NC
Product: CN[C@@]1(O)CN[C@@H]1C
Barrier: 94 ± 1 kcal/mol

Reactant: C=CC(O)(CN)NC
Product: NCC1(O)CCCN1
Barrier: 95 ± 1 kcal/mol

---

Reactant: C=C(ON)[C@@H]1O[C@@H]1N
Product: C=C(ON)C(O)C=N
Barrier: 34 ± 1 kcal/mol

Reactant: C=C(ON)[C@@H]1O[C@@H]1N
Product: C/C(=C\OC=N)ON
Barrier: 35 ± 1 kcal/mol

Reactant: C=C(ON)[C@@H]1O[C@@H]1N
Product: C=C(ON)C(=O)CN
Barrier: 40 ± 1 kcal/mol

Reactant: C=C(ON)[C@@H]1O[C@@H]1N
Product: NOC1=COC(N)C1
Barrier: 53 ± 1 kcal/mol

Reactant: C=C(ON)[C@@H]1O[C@@H]1N
Product: NC/C(=C\C=O)ON
Barrier: 56 ± 1 kcal/mol

Reactant: C=C(ON)[C@@H]1O[C@@H]1N
Product: C[C@]1([C@@H]2O[C@@H]2N)NO1
Barrier: 75 ± 1 kcal/mol

---

Reactant: CCC(C)(CCl)NCN
Product: C=NC(C)(CC)CCl.N
Barrier: 56 ± 1 kcal/mol

Reactant: CCC(C)(CCl)NCN
Product: C=C(CC)CCl.NCN
Barrier: 75 ± 1 kcal/mol

Reactant: CCC(C)(CCl)NCN
Product: C.CC/C(CCl)=N/CN
Barrier: 101 ± 1 kcal/mol